Loss of chloride: 5 computed examples (gas phase, electronic energies; relative to separate molecules; products in contact; closed-shell steps only; ±2 kJ/mol)

barrier, reaction energy in kJ/mol
- BCC1=CN1C.N[C@@H]1C[C@@]1(O)Cl → BCC1=C[NH+]1C.NC1CC1=O.[Cl-]: 16, -20
- ClCN1CCNC1 → C=NCC[NH+]=C.[Cl-]: 159, +147
- CCN1C[C@@H](Cl)O[C@]1(C)N → CC[NH+](CC=O)C(C)=N.[Cl-]: 222, +134
- CNC.CS[SiH2]Cl → C=S.C[NH+](C)[SiH3].[Cl-]: 265, +194
- OCCC1(Cl)CN1 → OCCC1=C[NH2+]1.[Cl-]: 290, +177